Isomers by computed energy, kcal/mol (gas phase, electronic energies; best shapes found; machine-learned potential, ±0.6 kcal/mol)

CCCC(N)(O)CCO < CCC[C@H](N)[C@@H](O)CO < CCCC([NH3+])[C-](O)CO
0.0, 4.9, 76.6

---

CC(C)OC1=CCNC1 < C=CC1(OC(C)C)CN1 < C=C=C(CN)OC(C)C
0.0, 22.5, 22.7

---

CC1N=C(F)C(=O)O1 < Cc1nc(F)c(O)o1 < C=C1N=C(F)C(O)O1 < C/C(O)=N/C(F)=C=O < C=C1NC(F)=C(O)O1
0.0, 15.1, 23.1, 37.7, 44.6

---

CC1C=C/C1=N\O < C/C=C/CC#[N+][O-] < C[C@H]1[C@@H]2C[C@]12N=O
0.0, 1.4, 29.9

---

C[C@H]1COC(C)(C)[C@@H]1P < CC(C)[C@H](P)[C@@H](C)C=O < C=C(C)C(P)C(C)(C)O < CC(C)=C(P)C(C)CO < C=C(C)OCC(C)CP < C=C(C)[C@H](P)[C@@H](C)CO < CCCOC(C)(C)C=P
0.0, 6.1, 10.4, 14.8, 15.7, 16.2, 19.5

---

C#C/C(=C/[O+]=[SiH-])OC < C#C/C(OC)=C1/O[SiH2]1 < COC1=C=C[SiH2]C1=O < C#C[C-]([O+]=C)C1O[SiH2]1
0.0, 4.2, 4.7, 39.9

---

O=C(O[C@H](O)Br)O[C@H]1CS1 < O=C(OCC=S)OC(O)Br < C=CSOC(=O)OC(O)Br
0.0, 2.7, 16.5

---

C=C1COC(C)N1 < C=C(CO)/N=C/C < C=CNC(=C)CO < C=C(CO)/N=C\C < C=COCC(C)=N < C=COCC(=C)N < C[C@H]1OC[C@@H]2CN21
0.0, 7.4, 9.6, 9.7, 11.2, 12.7, 15.6

---

NC1=NOC(F)C1 < CC(F)ON=C=N < CC(F)ON1C=N1
0.0, 28.0, 66.0

---

CC1/C(=C/Cl)CCN1C < C=NCC/C(=C/C)CCl < C[C@H]1N2CC[C@@]1(CCl)C2 < C=C/C(=C/Cl)CCNC < C=CN(C)CC/C=C\Cl
0.0, 11.5, 14.2, 14.9, 17.7